Computed reactions, easiest found (gas phase, no zero-point energy; products apart)

Reactions of CSN1CCN=C1N=O

| product | barrier (kcal/mol) | reaction energy (kcal/mol) |
|---|---|---|
| C=S.O=NC1=NCCN1 | 46 ± 1 | +14 ± 1 |
| CS.O=NC1=NCC=N1 | 53 ± 2 | +8 ± 2 |
| CSN1CC=[NH+]/C1=N/[O-] | 66 ± 2 | +18 ± 1 |
| CSN1CC=N/C1=N/O | 72 ± 1 | -17 ± 1 |
| C/C=N\C1=N[S+](C)O[N-]1 | 77 ± 1 | +2 ± 1 |
| C/C=N\C(N=O)=N\SC | 77 ± 1 | +6 ± 2 |
| C=CN/C(N=O)=N/SC | 84 ± 1 | +2 ± 2 |

Reactions of C/C=C1\CC(C=O)=C1S

| product | barrier (kcal/mol) | reaction energy (kcal/mol) |
|---|---|---|
| C/C=C1\C/C(=C/O)C1=S | 7 ± 1 | -4 ± 1 |
| C=C(C=O)C(S)=C=CC | 43 ± 1 | +11 ± 1 |
| C/C=C\CC(=C=S)C=O | 67 ± 1 | -1 ± 1 |
| CCC1=CC(C=O)=C1S | 88 ± 1 | +31 ± 1 |

Reactions of C#C[C@H]1C=C[C@H](C#N)[C@H]1C

| product | barrier (kcal/mol) | reaction energy (kcal/mol) |
|---|---|---|
| C=C1[C@@H]2[C@H](C)C(C#N)=C[C@H]12 | 52 ± 1 | 0 ± 1 |
| C=C=C/C=C\C(C#N)C=C | 55 ± 1 | +18 ± 1 |
| C#CC1=CC=CC1C.C#N | 56 ± 1 | +20 ± 1 |
| C#CC/C=C\C(C#N)C=C | 98 ± 1 | +22 ± 1 |

Reactions of BC#CC1CN1

| product | barrier (kcal/mol) | reaction energy (kcal/mol) |
|---|---|---|
| [BH2-]=C=C=C[NH+]=C | 40 ± 1 | +7 ± 1 |
| B=C=C=CCN | 72 ± 2 | +7 ± 1 |
| B/C=C1\C2CN12 | 84 ± 1 | +12 ± 1 |
| BC#C.C1=NC1 | 105 ± 1 | +37 ± 1 |

Reactions of O[C@H]1N=C2NOC[C@H]21

| product | barrier (kcal/mol) | reaction energy (kcal/mol) |
|---|---|---|
| O/C=N\C1=CCON1 | 29 ± 1 | -28 ± 1 |
| N=C1NOCC1C=O | 45 ± 1 | -33 ± 1 |

Reactions of [BH3-]OC(/C=C/C(F)F)=[O+]\C

| product | barrier (kcal/mol) | reaction energy (kcal/mol) |
|---|---|---|
| BOC(/C=C/C(F)F)OC | 15 ± 1 | -21 ± 1 |
| BO/C(=C\CC(F)F)OC | 20 ± 1 | -25 ± 1 |